Loss of carbon monoxide, calculated (gas phase, no zero-point energy; products apart; closed-shell steps only; from a machine-learned potential)

(reaction energy; kJ/mol)
- O=C=C1[C@H]2C(=O)[C@@]12O → O=C=CC=C=O.[C-]#[O+]: -169 ± 1
- C[C@H]1NC(=O)C(=C=O)C[C@H]1O → C[C@H]1NC(=O)[C@@H]2C[C@H]1O2.[C-]#[O+]: 80 ± 3
- CCC(C)(C=O)CCBr → CCC(C)CCBr.[C-]#[O+]: 1 ± 3
- CC(=C=O)/C(Cl)=C(\C)CF → C=C(CF)/C(Cl)=C/C.[C-]#[O+]: -2 ± 3
- COC(=O)[SiH2]N → CO[SiH2]N.[C-]#[O+]: -63 ± 2
- CC#CCC#CC(C)=C=O → CC#C/C=C\C#CC.[C-]#[O+]: -30 ± 2